Loss of acetylene, calculated barrier and reaction energy (gas phase, no zero-point energy; products apart; closed-shell steps only; ±0.6 kcal/mol)

(barrier, reaction energy; kcal/mol)
C=CS/C=C/F | C#C.FCC=S | 64 | 39
C=CCC1=CC(C)O1 | C#C.C=C1CC(C)O1 | 67 | 32
C#CC(F)(CC)NC | C#C.CC/C(F)=N/C | 68 | 16
C=CC1SCOC1=C=C=S | C#C.S=C=CC1=CSCO1 | 69 | 34
C=CN(CBr)C(N)=S | C#C.N/C(S)=N\CBr | 71 | 49
C=CC(Cl)(C(=N)O)C(C)(C)C | C#C.CC(C)(C)/C(Cl)=C(\N)O | 77 | 47